Isomers, calculated energies in eV (gas phase, no zero-point energy; best shapes found; from a machine-learned potential, ±0.03 eV)

C=C/C=[N+](/[O-])SN=C=O < N#CS/C=C/CON=O < N#CS/C=C\CON=O < C=CC(SC#N)[N+](=O)[O-] < C=C/C(SC#N)=[N+](\[O-])O < C=C/C(SC#N)=[N+](/[O-])O < C=CC(N=O)S(=O)C#N < C=C/C=[N+](/[O-])ON=C=S
0.00, 0.51, 0.52, 0.60, 0.91, 0.92, 1.43, 2.82

---

C=C1OC(N)CC(N)=C1C < C=C(OC=N)C(C)C(C)=N < C=C(N)C(C)C(=C)OC=N < C=C(OC=N)[C@@]1(C)C[C@H]1N
0.00, 0.77, 0.81, 1.38

---

FC(F)(F)/C=C/CN=C=S < C=CC(N=C=S)C(F)(F)F < N#CSC/C=C/C(F)(F)F < FC(F)(F)[C@@H]1C[C@H]1N=C=S < C=CC(SC#N)C(F)(F)F
0.00, 0.09, 0.18, 0.19, 0.30

---

CC/N=C(\C)C(C)=O < CC1=C(O)CCN1C < CN1CC[C@@H]2O[C@@]21C < CCN(C)C(C)=C=O
0.00, 0.40, 0.66, 1.15

---

CC(=O)C1=NC(N)(Cl)C=N1 < CC(=O)C1=N[C@@]2(Cl)N[C@H]2N1 < CC(=O)C(=N)/N=C(/Cl)C=N < CC(=O)/C(N)=N/C1(Cl)C=N1
0.00, 0.41, 0.51, 1.12

---

[SiH-]=C1C=[S+]C1 < C=C1[SiH2]C1=S < C1SC2=C1[SiH2]2 < C1=[S+][C-]2[SiH2]C12
0.00, 0.17, 0.72, 1.16